Lowest calculated barriers found (gas phase, electronic energies; reactants and products apart; closed-shell steps only; machine-learned potential)

C/C(=C(\SN)[C@@H](C)O)[C@H](C)O

| product | barrier (kcal/mol) | reaction energy (kcal/mol) | kind |
|---|---|---|---|
| C=C(C(=S)[C@@H](C)O)[C@H](C)O.N | 48.1 ± 0.8 | 5.2 ± 0.8 | loss of ammonia |
| C=C/C(C)=C(/SN)C(C)O.O | 70.2 ± 0.8 | 11.1 ± 0.8 | loss of water |
| C[C@H](O)[C@H](C)C(=S=N)[C@@H](C)O | 82.4 ± 0.8 | 13.8 ± 0.8 | [1,4] hydrogen shift |
| C=C(/C(=C\C)SN)C(C)O.O | 85.9 ± 0.8 | 9.6 ± 0.8 | loss of water |
| C/C(=C\SN)C(C)O.CC=O | 90.9 ± 0.8 | 11.4 ± 0.8 | loss of acetaldehyde |

OC1=NCCC(F)C1=S

| product | barrier (kcal/mol) | reaction energy (kcal/mol) | kind |
|---|---|---|---|
| O=C1NCCC(F)C1=S | 36.2 ± 0.6 | -8.0 ± 0.6 | [1,3] hydrogen shift |
| O=C1N2CC[C@@H](F)[C@]12S | 37.3 ± 0.6 | 22.2 ± 0.6 |  |
| OC1=C(S)C(F)CC=N1 | 52.2 ± 0.6 | 0.9 ± 0.6 | [1,5] hydrogen shift |
| OC1=[N+]=CC[C@@H](F)[C@H]1[S-] | 58.5 ± 0.7 | 42.1 ± 2.1 | hydrogen shift |
| F.OC1=NCC=CC1=S | 59.8 ± 0.6 | 3.1 ± 0.6 | loss of hydrogen fluoride |
| OC1=NCCC(F)=C1S | 68.5 ± 0.6 | -3.6 ± 0.6 | [1,3] hydrogen shift |

CC(=S)CPC=S

| product | barrier (kcal/mol) | reaction energy (kcal/mol) | kind |
|---|---|---|---|
| CC1=[S+]C([S-])PC1 | 10.1 ± 0.5 | 9.2 ± 0.5 | ring closure (ring of 5) |
| C=C(C)SSC=P | 11.1 ± 0.5 | 0.4 ± 0.5 | [3,3] sigmatropic shift |
| C=C1CPC(S)S1 | 23.9 ± 0.5 | -13.8 ± 0.5 |  |
| CC(=S)C/P=C/S | 36.9 ± 0.5 | -2.3 ± 0.5 | [1,3] hydrogen shift |
| C=C(C)S.P=C=S | 44.2 ± 0.5 | 21.3 ± 0.5 |  |

C/C(Cl)=C(\[SiH3])C=N

| product | barrier (kcal/mol) | reaction energy (kcal/mol) | kind |
|---|---|---|---|
| CC1(Cl)NC=C1[SiH3] | 61.2 ± 0.5 | 16.4 ± 0.5 | ring closure (ring of 4) |
| C=C=C([SiH3])C=N.Cl | 66.3 ± 0.5 | 29.1 ± 0.5 | loss of hydrogen chloride |
| CC#CC=N.[SiH3]Cl | 67.7 ± 0.6 | 10.8 ± 0.5 |  |
| C/C(Cl)=C(\[SiH2-])C=[NH2+] | 69.0 ± 2.1 | 41.0 ± 0.5 | [1,4] hydrogen shift |
| C=C(Cl)/C([SiH3])=C\N | 72.1 ± 0.5 | 1.7 ± 0.5 | [1,5] hydrogen shift |
| N=C[C@@]1([SiH3])C[C@H]1Cl | 74.6 ± 2.1 | 12.6 ± 0.5 |  |
| C=C(Cl)/C([SiH3])=C/N | 100.2 ± 0.5 | 1.7 ± 0.5 | [1,5] hydrogen shift |
| C#N.C/C(Cl)=C\[SiH3] | 105.1 ± 2.1 | 13.1 ± 0.5 | loss of hydrogen cyanide |

CC1N=CSN1.C[Si]1(S)CCC1

| product | barrier (kcal/mol) | reaction energy (kcal/mol) | kind |
|---|---|---|---|
| C[C@@H]1NS[C@@H](S[Si]2(C)CCC2)N1 | 22.9 ± 0.8 | -9.2 ± 0.8 | addition |
| C[C@@H]1/N=C\SCCC[Si@](C)(S)N1 | 41.4 ± 0.8 | -42.3 ± 0.8 |  |
| CC(/N=C\S[Si]1(C)CCC1)NS | 43.0 ± 0.8 | 3.1 ± 0.8 |  |

CO/C(C(=N)O)=C(\C)F

| product | barrier (kcal/mol) | reaction energy (kcal/mol) | kind |
|---|---|---|---|
| CO/C(C(N)=O)=C(\C)F | 33.1 ± 0.6 | -12.5 ± 0.6 | [1,3] hydrogen shift |
| CO[C@@]1([C@H](C)F)OC1=N | 56.5 ± 0.7 | 18.6 ± 0.6 |  |
| CO/C(C#N)=C(\C)F.O | 65.9 ± 0.6 | 10.7 ± 0.6 | loss of water |
| C=C(F)/C(OC)=C(\N)O | 73.8 ± 0.6 | 6.0 ± 0.6 | [1,5] hydrogen shift |
| C=O.CC(F)=C=C(N)O | 76.0 ± 0.7 | 34.0 ± 0.6 | loss of formaldehyde |